Lowest calculated barriers found (gas phase, no zero-point energy; products apart; from a machine-learned potential, ±3 kJ/mol)

{
  "reactant": "C=C(O[C@@H](C)F)[C@](C)(O)OC",
  "reactions_kj_mol": [
    {
      "product": "C=C(OC(C)F)C(C)=O.CO",
      "barrier": 179,
      "reaction_energy": 42,
      "type": "loss of methanol"
    },
    {
      "product": "C=CF.COC(C)(O)C(C)=O",
      "barrier": 234,
      "reaction_energy": 54
    },
    {
      "product": "C=C(O)C(=C)OC(C)F.CO",
      "barrier": 302,
      "reaction_energy": 85,
      "type": "loss of methanol"
    },
    {
      "product": "C=C(O)C(C)(O)OC.C=CF",
      "barrier": 320,
      "reaction_energy": 103
    },
    {
      "product": "C.C=C(OC(C)F)C(=O)OC",
      "barrier": 336,
      "reaction_energy": -12,
      "type": "loss of methane"
    },
    {
      "product": "C#CC(C)(O)OC.CC(O)F",
      "barrier": 361,
      "reaction_energy": 142
    }
  ]
}